Calculated reactions (electronic energies, gas phase; relative to separate molecules; closed-shell steps only)

reactant: C=C(C)C(/C=C\NCl)OC
product: C=C(C)/C(=C\C=N)OC.Cl
barrier: 145 ± 3 kJ/mol

reactant: CBOC1=NO[SiH2]C1C
product: CBOC1=C(C)[SiH2][OH+][N-]1
barrier: 273 ± 3 kJ/mol

reactant: C[C@@H]1CN[C@@]12BCC2=O
product: CC1C[N+]2=C1C(=O)C[BH2-]2
barrier: 121 ± 3 kJ/mol

reactant: C[C@@H]1CN[C@@]12BCC2=O
product: C=[NH+]C1=C([O-])CBC1C
barrier: 238 ± 9 kJ/mol

reactant: C[C@@H]1NS[C@H](N=O)O1
product: CC1NS/C(=N\O)O1
barrier: 254 ± 2 kJ/mol

reactant: C=NC12CN1O2
product: C=NC(=O)N=C
barrier: 43 ± 2 kJ/mol

reactant: C=NC12CN1O2
product: C=NC(=C)N=O
barrier: 115 ± 9 kJ/mol

reactant: C=C=C(Cl)CO.S=c1ocno1
product: C=C(/C(Cl)=C/O)C1(S)OC=NO1
barrier: 127 ± 4 kJ/mol

reactant: C=C=C(Cl)CO.S=c1ocno1
product: C#C[C@@](Cl)(CO)S[C@H]1OC=NO1
barrier: 197 ± 4 kJ/mol

reactant: C=C=C(Cl)CO.S=c1ocno1
product: C#CC(Cl)(CO)N1COC(=S)O1
barrier: 204 ± 4 kJ/mol

reactant: CC(Cl)(C#N)CCO
product: C=C(C#N)CCO.Cl
barrier: 239 ± 3 kJ/mol

reactant: CC(Cl)(C#N)CCO
product: C/C(C#N)=C/CO.Cl
barrier: 243 ± 2 kJ/mol

reactant: CC(Cl)(C#N)CCO
product: CC1(Cl)CCOC1=N
barrier: 259 ± 2 kJ/mol

reactant: CC(Cl)(C#N)CCO
product: C=CC(C)(Cl)C#N.O
barrier: 273 ± 2 kJ/mol

reactant: CC(Cl)(C#N)CCO
product: C=CO.CC(Cl)=C=N
barrier: 305 ± 2 kJ/mol

reactant: CC(Cl)(C#N)CCO
product: C=O.CC(C)(Cl)C#N
barrier: 407 ± 2 kJ/mol

reactant: C/C=C/C(O)=C\ONCC
product: C/C=C/C(O)(C=O)NCC
barrier: 88 ± 9 kJ/mol

reactant: C/C=C/C(O)=C\ONCC
product: CCC1C(O)=CON1CC
barrier: 263 ± 3 kJ/mol

reactant: C=C(N)/C=C(\CS)OC
product: COC1(/C=C(\C)N)CS1
barrier: 99 ± 3 kJ/mol

reactant: C=C(N)/C=C(\CS)OC
product: COC(=C\S)/C=C(\C)N
barrier: 157 ± 3 kJ/mol

reactant: C=C(N)/C=C(\CS)OC
product: C=C(/C=C(/N)CS)OC
barrier: 206 ± 3 kJ/mol

reactant: C=C(N)/C=C(\CS)OC
product: CO/C(=C/C(C)=N)CS
barrier: 250 ± 3 kJ/mol

reactant: C=C(N)/C=C(\CS)OC
product: COC1=CC(N)CSC1
barrier: 294 ± 3 kJ/mol

reactant: C=C(N)/C=C(\CS)OC
product: [CH-]=C([NH3+])/C=C(\CS)OC
barrier: 312 ± 3 kJ/mol

reactant: C=C(C)C(N)(S)ON
product: C=C(C)C([NH3+])([S-])ON
barrier: 131 ± 2 kJ/mol

reactant: C=C(C)C(N)(S)ON
product: C=C(C)C(N)=S.NO
barrier: 137 ± 2 kJ/mol

reactant: C=C(C)C(N)(S)ON
product: C=C(C)C(=N)ON.S
barrier: 197 ± 2 kJ/mol

reactant: C=C(C)C(N)(S)ON
product: CC1(C)SC1(N)ON
barrier: 207 ± 2 kJ/mol

reactant: C=C(C)C(N)(S)ON
product: C=C(C)C(=N)S.NO
barrier: 234 ± 2 kJ/mol

reactant: COC1CC(CCCN)=C1C
product: C=C(CCCN)/C(C)=C/OC
barrier: 126 ± 3 kJ/mol

reactant: CCC(=O)SN.CCOC1C=C1
product: CCO[C@@H]1C[C@@H]1NSC(=O)CC
barrier: 154 ± 4 kJ/mol